Calculated reactions (gas phase, no zero-point energy; closed-shell steps only; ±3 kJ/mol)

Nc1ccc(/C=[CH:1]\[CH:2]=O)[cH:3]c1 → NC1=C[CH:3]2C(=C[CH2:1][C:2]2=O)C=C1 (rearrangement): broken C2-H4; formed C1-H4, C2-C3; barrier 300 kJ/mol, energy change 42 kJ/mol